Calculated reaction path (electronic energies, gas phase; ±0.7 kcal/mol)

NCC1(O)[C@H](O)CC[C@H]1O → NCC1=C(O)CCC1O.O (loss of water)

Reactant (Å):
N 1.45 -0.13 -2.23
C 1.23 0.77 -1.09
C -0.02 0.33 -0.37
O -1.14 0.43 -1.24
C 0.05 -1.10 0.17
O -0.18 -2.05 -0.85
C -1.05 -1.18 1.24
C -1.40 0.28 1.59
C -0.37 1.15 0.87
O 0.84 1.26 1.63
H 2.38 0.01 -2.62
H 0.80 0.10 -2.97
H 1.13 1.82 -1.39
H 2.08 0.69 -0.42
H -1.31 -0.47 -1.55
H 1.04 -1.26 0.62
H 0.52 -1.89 -1.50
H -0.71 -1.75 2.10
H -1.90 -1.70 0.82
H -1.39 0.47 2.66
H -2.40 0.53 1.22
H -0.75 2.13 0.60
H 0.62 1.67 2.47

Transition state (Å), 70.1 kcal/mol above it:
N 1.61 -0.24 -2.05
C 1.52 0.57 -0.84
C 0.31 0.21 -0.07
O -1.01 0.64 -1.50
C -0.02 -1.23 0.24
O -0.23 -2.08 -0.84
C -1.24 -1.14 1.16
C -1.03 0.17 1.92
C -0.36 1.04 0.87
O 0.24 2.25 1.24
H 2.50 -0.11 -2.50
H 0.89 0.08 -2.69
H 1.52 1.65 -1.02
H 2.38 0.35 -0.20
H -1.56 -0.13 -1.70
H 0.84 -1.56 0.84
H 0.48 -1.87 -1.48
H -1.33 -2.02 1.81
H -2.13 -1.09 0.54
H -0.36 0.03 2.77
H -1.96 0.60 2.30
H -1.12 1.07 -0.26
H -0.43 2.93 1.22

Product (Å), at +4.3 kcal/mol:
N 1.54 -0.06 -1.99
C 1.74 0.51 -0.65
C 0.60 0.14 0.24
O -1.55 0.47 -2.26
C 0.07 -1.26 0.36
O -0.35 -1.79 -0.90
C -1.14 -1.15 1.29
C -1.09 0.25 1.92
C -0.06 0.95 1.09
O 0.21 2.28 1.24
H 2.36 0.08 -2.56
H 0.76 0.40 -2.45
H 1.87 1.59 -0.65
H 2.66 0.06 -0.25
H -1.35 -0.37 -1.80
H 0.84 -1.93 0.77
H 0.38 -1.61 -1.51
H -1.16 -1.94 2.04
H -2.03 -1.26 0.67
H -0.77 0.22 2.96
H -2.05 0.77 1.89
H -1.58 1.11 -1.54
H -0.40 2.64 1.88

Changing bonds at start, saddle and product (Å; atoms numbered as listed): C3–O4 1.42, 1.99, 3.31; C9–H22 1.09, 1.36, 3.04; O4–H22 2.54, 1.32, 0.96